Calculated barriers (gas phase, no zero-point energy; relative to separate molecules)

reaction, barrier (eV)
C=N/C(C)=C/S.CS/C=C/C=O>>CS/C=C/[C@@H]1CN=C(C)[C@H](S)O1  1.34 ± 0.04
C#C/C(O)=C\C(C)=O>>CC1=CC(O)=C=CO1  0.72 ± 0.01
C#C/C(O)=C\C(C)=O>>C#CC(=O)CC(C)=O  2.52 ± 0.01